Loss of methane: 13 computed examples (electronic energies, gas phase; products apart; closed-shell steps only; machine-learned potential)

(reaction energy, barrier; eV)
- C[C@@H](C(C)(C)S)[C@](C)(N)[SiH2]O → C.CC(=S)[C@H](C)[C@](C)(N)[SiH2]O: 0.44 ± 0.03, 3.68 ± 0.09
- CO[SiH2][C@@H]1OC[C@@](N)(F)O1 → C.N[C@]1(F)O[C@H]2O[C@@H]1O[SiH2]2: 0.14 ± 0.03, 3.99 ± 0.03
- CC1=C(S)[C@@H](C)N[C@@H]1C → C.Cc1[nH]cc(S)c1C: -0.07 ± 0.03, 3.42 ± 0.03
- CC/C(Br)=C(/C)S → C.C=C(Br)C(C)=S: 0.87 ± 0.02, 2.87 ± 0.02
- CN/C(=N\C(C)O)ON → C.C/C(O)=N\C(=N)ON: -0.19 ± 0.03, 3.23 ± 0.03
- CN1C[C@@](C)(O)C=C[C@@H]1S → C.CN1CC(=O)C=CC1S: 0.41 ± 0.03, 4.00 ± 0.03
- CC/C=C(\C)CP → C.C=CC(=C)CP: 0.81 ± 0.02, 3.38 ± 0.09
- C[C@@H]1[C@@H](O)C(=O)N(C)[C@@]1(C)O → C.C[C@H]1C(=O)N(C)C(=O)[C@@H]1O: -0.03 ± 0.03, 3.58 ± 0.03
- CC1=C(S)[C@@H](C)N[C@@H]1C → C.Cc1c[nH]c(C)c1S: -0.10 ± 0.03, 3.37 ± 0.03
- C[C@@H]1C=C[C@@H](N)S1 → C.Nc1cccs1: 0.08 ± 0.02, 3.39 ± 0.02
- C#CC(S)(CC(C)C)C(C)=N → C.C#CC(S)(C#N)CC(C)C: 0.47 ± 0.03, 4.41 ± 0.04
- CNC(C)(O)C(C)(C)F → C.CNC(=O)C(C)(C)F: -0.32 ± 0.03, 3.23 ± 0.03
- CO[SiH](C)SC → C.CS[Si](C)=O: 0.94 ± 0.02, 3.81 ± 0.02